Computed reactant, transition state and product (gas phase, no zero-point energy; ±0.5 kcal/mol)

CC1(C2CC2)C[OH+]1 → C[C+](CO)C1CC1 (ring opening)

Reactant (Å):
C 1.60 0.78 -0.34
O 0.63 0.33 -1.40
C 0.62 -0.20 0.12
C 1.01 -1.64 0.22
C -0.63 0.24 0.78
C -1.96 0.02 0.12
C -1.43 1.41 0.30
H 1.42 1.83 -0.14
H 2.62 0.49 -0.55
H 1.06 -0.34 -1.97
H 0.17 -2.28 -0.03
H 1.28 -1.82 1.26
H 1.88 -1.88 -0.39
H -0.57 0.07 1.85
H -1.96 -0.38 -0.88
H -2.77 -0.31 0.75
H -1.10 1.93 -0.59
H -1.87 2.04 1.06

Transition state (Å), 1 kcal/mol above it:
C 1.45 0.70 -0.60
O 0.55 0.07 -1.59
C 0.60 -0.23 0.15
C 1.11 -1.59 0.45
C -0.67 0.17 0.76
C -1.97 0.22 -0.04
C -1.36 1.48 0.49
H 1.24 1.75 -0.55
H 2.49 0.45 -0.74
H 1.02 -0.66 -2.04
H 0.32 -2.33 0.42
H 1.50 -1.55 1.47
H 1.94 -1.88 -0.20
H -0.77 -0.28 1.74
H -1.90 0.04 -1.10
H -2.83 -0.19 0.46
H -0.92 2.14 -0.23
H -1.82 1.96 1.34

Product (Å), at -15 kcal/mol:
C 1.01 0.28 -0.93
O 1.70 -0.63 -1.74
C 0.32 -0.46 0.15
C 0.80 -1.81 0.46
C -0.73 0.10 0.88
C -1.88 0.83 0.03
C -1.01 1.63 0.85
H 0.32 0.91 -1.50
H 1.70 0.96 -0.39
H 2.22 -0.16 -2.39
H 0.35 -2.23 1.36
H 1.89 -1.80 0.53
H 0.60 -2.44 -0.41
H -1.10 -0.45 1.73
H -1.74 0.79 -1.04
H -2.85 0.54 0.40
H -0.25 2.23 0.38
H -1.37 1.98 1.81

Changing bonds at start, saddle and product (Å; atoms numbered as listed): O2–C3 1.61, 1.77, 2.35


C#C[C@H]1C[C@@]1(C)O → C=C=CCC(C)=O

Reactant (Å):
C -2.39 -1.30 -1.02
C -1.60 -0.84 -0.23
C -0.59 -0.26 0.61
C 0.79 -0.91 0.65
C 0.60 0.38 -0.07
C 1.16 1.65 0.50
O 0.64 0.38 -1.47
H -3.11 -1.73 -1.67
H -0.95 0.20 1.52
H 0.91 -1.79 0.04
H 1.31 -0.91 1.60
H 1.16 1.62 1.58
H 2.19 1.78 0.15
H 0.58 2.50 0.16
H -0.17 -0.03 -1.80

Transition state (Å), 27 kcal/mol above it:
C -1.86 -0.78 -1.26
C -1.56 -0.78 -0.04
C -0.65 -0.50 0.92
C 0.78 -0.96 0.71
C 0.71 0.24 -0.16
C 1.03 1.60 0.38
O 0.49 0.14 -1.43
H -2.47 -1.31 -1.97
H -0.87 0.17 1.74
H 0.88 -1.89 0.17
H 1.41 -0.89 1.59
H 1.06 1.61 1.47
H 2.00 1.91 -0.00
H 0.29 2.33 0.04
H -0.69 -0.13 -1.60

Product (Å), at -19 kcal/mol:
C -2.75 -0.87 -0.94
C -1.73 -0.58 -0.19
C -0.70 -0.30 0.57
C 0.70 -0.80 0.29
C 1.65 0.28 -0.21
C 1.61 1.61 0.49
O 2.41 0.05 -1.12
H -3.36 -1.74 -0.75
H -0.85 0.33 1.44
H 0.68 -1.60 -0.45
H 1.13 -1.20 1.21
H 1.72 1.48 1.57
H 2.41 2.24 0.12
H 0.65 2.09 0.32
H -3.02 -0.24 -1.78

Bond lengths, start to saddle to product (Å; atoms in order): C3–C5 1.52, 1.89, 2.54; O7–H15 0.96, 1.22, 5.47; C1–H15 2.68, 1.39, 1.08